Computed reactions, easiest found (electronic energies, gas phase; reactants and products apart; machine-learned potential)

{
  "reactant": "CN/C=C(\\C)C(C=O)SN",
  "reactions_kcal_mol": [
    {
      "product": "CNC/C(C)=C\\C=O.N=S",
      "barrier": 48.0,
      "reaction_energy": 42.4,
      "error": 2.1
    },
    {
      "product": "C=C1[C@H](NC)[C@H](O)[C@@H]1SN",
      "barrier": 58.6,
      "reaction_energy": 15.8,
      "error": 0.7
    },
    {
      "product": "CN/C=C(C)/C(=C/O)SN",
      "barrier": 67.1,
      "reaction_energy": 3.2,
      "error": 0.7,
      "type": "[1,3] hydrogen shift"
    },
    {
      "product": "C=C1[C@H](NC)OC[C@@H]1SN",
      "barrier": 73.7,
      "reaction_energy": 0.8,
      "error": 0.7
    },
    {
      "product": "CN/C=C(\\C)CC=O.N=S",
      "barrier": 93.0,
      "reaction_energy": 40.8,
      "error": 2.1
    }
  ]
}

---

{
  "reactant": "C=C(Cl)C(F)=S.N#CN/C=C/O",
  "reactions_kcal_mol": [
    {
      "product": "N#CN[C@H]1SC(F)=C(Cl)C[C@@H]1O",
      "barrier": 8.6,
      "reaction_energy": -38.1,
      "error": 0.8,
      "type": "[4+2] cycloaddition"
    },
    {
      "product": "C=C(Cl)[C@](F)(S)[C@H](C=O)NC#N",
      "barrier": 16.1,
      "reaction_energy": -22.9,
      "error": 0.9,
      "type": "addition"
    },
    {
      "product": "N#CN[C@H](C=O)C[C@H](Cl)C(F)=S",
      "barrier": 22.6,
      "reaction_energy": -32.9,
      "error": 0.8,
      "type": "addition"
    },
    {
      "product": "C=C(Cl)[C@H](F)S[C@@H](O)/C=N/C#N",
      "barrier": 24.9,
      "reaction_energy": -20.3,
      "error": 0.8,
      "type": "addition"
    },
    {
      "product": "C/C(Cl)=C(/F)S/C(O)=C\\NC#N",
      "barrier": 35.6,
      "reaction_energy": -19.9,
      "error": 0.9,
      "type": "addition"
    }
  ]
}

---

{
  "reactant": "CN1C(=S)C1Cl.COC1OC1=S",
  "reactions_kcal_mol": [
    {
      "product": "CO[C@H]1OC(=S)[C@H](Cl)N(C)C1=S",
      "barrier": 35.9,
      "reaction_energy": -73.3,
      "error": 0.8
    }
  ]
}

---

{
  "reactant": "C/N=C1\\OON1C.[O-]C(F)=C=[NH+]P",
  "reactions_kcal_mol": [
    {
      "product": "CNC1(C(=O)F)OON1C.[C-]#[N+]P",
      "barrier": 24.0,
      "reaction_energy": -22.2,
      "error": 0.9
    }
  ]
}

---

{
  "reactant": "CC1=C2CN2O1.NC(=O)N(Cl)Cl",
  "reactions_kcal_mol": [
    {
      "product": "CC(=O)C1C=N1.N=C(O)N(Cl)Cl",
      "barrier": 13.5,
      "reaction_energy": -67.4,
      "error": 0.8
    }
  ]
}

---

{
  "reactant": "NSSC(N)/C=C\\O",
  "reactions_kcal_mol": [
    {
      "product": "N/C=C/C=O.NSS",
      "barrier": 14.3,
      "reaction_energy": 6.4,
      "error": 0.6
    },
    {
      "product": "N/C=C\\C=O.NSS",
      "barrier": 20.3,
      "reaction_energy": 2.2,
      "error": 0.6
    },
    {
      "product": "N=C/C=C\\O.NSS",
      "barrier": 39.6,
      "reaction_energy": 18.1,
      "error": 2.1
    }
  ]
}

---

{
  "reactant": "CNCC(=O)O.OCN=C=S",
  "reactions_kcal_mol": [
    {
      "product": "CN/C=C(\\O)OC(=S)NCO",
      "barrier": 46.6,
      "reaction_energy": 4.9,
      "error": 0.8,
      "type": "addition"
    },
    {
      "product": "CNCC(O)OC(=S)/N=C/O",
      "barrier": 61.3,
      "reaction_energy": 3.0,
      "error": 0.8,
      "type": "addition"
    },
    {
      "product": "C[NH2+]/C=C(/[O-])O.OCN=C=S",
      "barrier": 62.5,
      "reaction_energy": 36.6,
      "error": 0.8,
      "type": "hydrogen shift, carried by another molecule"
    }
  ]
}

---

{
  "reactant": "C=CCC(=O)OCC",
  "reactions_kcal_mol": [
    {
      "product": "C=C.C=CCC(=O)O",
      "barrier": 53.4,
      "reaction_energy": 18.2,
      "error": 0.3,
      "type": "loss of ethylene"
    },
    {
      "product": "C=C/C=C(\\O)OCC",
      "barrier": 71.9,
      "reaction_energy": 22.0,
      "error": 0.3,
      "type": "[1,3] hydrogen shift"
    },
    {
      "product": "C=CC=C=O.CCO",
      "barrier": 72.6,
      "reaction_energy": 37.6,
      "error": 0.3,
      "type": "loss of ethanol"
    },
    {
      "product": "CCOC1C=CCO1",
      "barrier": 93.1,
      "reaction_energy": 18.7,
      "error": 0.3
    }
  ]
}

---

{
  "reactant": "O=C(SC=S)C1=CB1",
  "reactions_kcal_mol": [
    {
      "product": "O=C=C1BC1SC=S",
      "barrier": 15.7,
      "reaction_energy": 1.2,
      "error": 0.6,
      "type": "[3,3] sigmatropic shift"
    },
    {
      "product": "O=C=C1BC1.S=C=S",
      "barrier": 38.5,
      "reaction_energy": -1.3,
      "error": 0.6
    },
    {
      "product": "S=C=S.[O+]#CC1[BH-]=C1",
      "barrier": 42.6,
      "reaction_energy": 13.7,
      "error": 0.7
    }
  ]
}

---

{
  "reactant": "C=C(Cl)C1CC1=O",
  "reactions_kcal_mol": [
    {
      "product": "O=C1C=C(Cl)CC1",
      "barrier": 24.0,
      "reaction_energy": -47.3,
      "error": 2.1,
      "type": "[1,3] shift of a group"
    },
    {
      "product": "C=CC(=C)Cl.[C-]#[O+]",
      "barrier": 27.8,
      "reaction_energy": -21.0,
      "error": 0.5,
      "type": "retro-[2+1] cycloaddition"
    },
    {
      "product": "O=C1CC=C(Cl)C1",
      "barrier": 40.4,
      "reaction_energy": -42.1,
      "error": 0.5,
      "type": "[1,3] shift of a group"
    }
  ]
}

---

{
  "reactant": "C/C([SiH2]N)=C1\\CC1(C)C",
  "reactions_kcal_mol": [
    {
      "product": "C=C(/C(C)=[SiH]/N)C(C)C",
      "barrier": 43.7,
      "reaction_energy": 5.1,
      "error": 2.1
    },
    {
      "product": "C=C(C)/C(C)=C(/C)[SiH2]N",
      "barrier": 61.4,
      "reaction_energy": -12.9,
      "error": 0.7
    }
  ]
}

---

{
  "reactant": "C/N=C(\\C)O/C=C/CO",
  "reactions_kcal_mol": [
    {
      "product": "C#CCO.CNC(C)=O",
      "barrier": 51.6,
      "reaction_energy": 15.5,
      "error": 0.6
    },
    {
      "product": "C/N=C(\\C)OCC1CO1",
      "barrier": 76.1,
      "reaction_energy": 11.3,
      "error": 0.6
    },
    {
      "product": "C#CCO.C/N=C(\\C)O",
      "barrier": 87.3,
      "reaction_energy": 28.6,
      "error": 0.6
    }
  ]
}